[1,2] shift of a group: 10 computed examples (electronic energies, gas phase; closed-shell steps only)

(reaction energy; kcal/mol)
CC1(C)CSC1N=O → CC1(C)C=[N+]([O-])SC1: -10 ± 1
N=C([SiH3])PN → N=C=[PH](N)[SiH3]: 39 ± 1
CC(C)(Br)C(S)Cl → CC(C)(Br)[CH-][SH+]Cl: 32 ± 1
O=C1C=NNSN1 → O=C1C=NN[NH+]1[S-]: 34 ± 1
CO[C@H]1CC[C@H]1ON → CO[C@H]1CC[C@H]1[NH2+][O-]: 14 ± 1
CCC(CC)ON → CCC(CC)[NH2+][O-]: 16 ± 1
FC1=CSC1(F)Cl → FC1(F)C=[S+][C-]1Cl: 34 ± 2
CNCP1OC[C@H](C)[C@H]1C → C=P1(NC)OCC(C)C1C: -1 ± 1
CC(C)(N)CSCO → [CH2-][S+](O)CC(C)(C)N: 41 ± 1
CC(O)SCCl → C[CH-][S+](O)CCl: 47 ± 1